[1,5] hydrogen shift, calculated (electronic energies, gas phase; closed-shell steps only; machine-learned potential)

barrier, reaction energy in kcal/mol
- O=C(O)C(=O)/C=C\CO → O=C(O)/C(O)=C/C=C/O: 29.2 ± 0.4, -9.2 ± 0.4
- ClCC1=CCC=N1 → ClCC1=NC=CC1: 29.8 ± 0.5, -0.3 ± 0.5
- C=C(F)/C(F)=N\S → C/C(F)=C(/F)N=S: 30.6 ± 0.5, 12.8 ± 2.1
- CC(=O)/C=C\CO → C/C(O)=C/C=C/O: 33.1 ± 0.3, 4.2 ± 0.3
- O=C(/C=C\CO)CCl → O/C=C\C=C(/O)CCl: 34.9 ± 0.6, -0.2 ± 0.6
- CC(C)C(O)/C=C\C(=O)CF → CC(C)/C(O)=C/C=C(\O)CF: 36.4 ± 0.8, -0.5 ± 0.8
- CC(=O)/C=C\C(O)CO → C/C(O)=C/C=C(\O)CO: 38.1 ± 0.4, 3.0 ± 0.4
- O=C/C=C\C(O)Br → O/C=C\C=C(\O)Br: 38.2 ± 0.5, 6.4 ± 0.5
- NC=C=C=C(O)CN → NCC#CC(=O)CN: 50.6 ± 0.6, -11.4 ± 0.6
- CC1=NC=C=CC1 → CC1CC#CC=N1: 53.3 ± 0.5, 13.3 ± 0.5
- O=C(C#CCF)CCF → OC(=C=C=CF)CCF: 61.5 ± 0.6, 16.5 ± 0.6
- CC1=C(F)C=CCO1 → C=C1OCCC=C1F: 69.2 ± 0.6, -1.5 ± 0.6
- O=C/C=C/C(O)C(F)F → O/C=C\C=C(\O)C(F)F: 69.5 ± 0.7, 4.3 ± 0.6
- O=C(O)/C=C/C(O)C(F)F → OC(O)=C/C=C(/O)C(F)F: 80.4 ± 0.7, 21.7 ± 0.7
- O=C(/C=C/C(O)O)CF → OC(O)=C/C=C(/O)CF: 93.1 ± 0.6, 4.9 ± 0.6